Computed reactions, easiest found (gas phase, no zero-point energy; relative to the pair in contact; products in contact; ±0.6 kcal/mol)

reaction, barrier, reaction energy (kcal/mol)
C=CC(F)F.C=[N+]([O-])[O-]>>C=C[C-](F)F.C[N+](=O)[O-]  31  29
C=CCC=O.O=N[O-]>>C=C[O-].O=CCN=O  53  21
C=CCC=O.O=N[O-]>>C=CON=O.C=C[O-]  54  36